Isomers by computed energy, eV (electronic energies, gas phase; best shapes found)

CC(=N)C(C)NC(=O)Cl  0.00
CC1=N[C@@](O)(Cl)N[C@H]1C  0.46 ± 0.03
C/C(=N/C(=O)Cl)C(C)N  0.57 ± 0.03

C=C(/C=N/N)CC  0.00
N/N=C/C1CCC1  0.42 ± 0.02
N=NCC1CCC1  0.66 ± 0.02
NNC=C1CCC1  0.92 ± 0.02

N/N=C/C(F)(F)F  0.00
N=NCC(F)(F)F  0.12 ± 0.02
[NH-]/[NH+]=C/C(F)(F)F  0.87 ± 0.02

C=C/C(O)=C(\SN)C(C)=O  0.00
C=CC(=O)/C(SN)=C(/C)O  0.08 ± 0.03
C=C=C(O)/C(SN)=C(/C)O  1.52 ± 0.03

[BH2-]1C=[O+]CC1  0.00
BC1COC1  0.57 ± 0.02
BC1CCO1  0.58 ± 0.02
[BH2-]1[C@@H]2C[OH+][C@H]12  2.20 ± 0.02

NC/C=N/N  0.00
N=NCCN  0.20 ± 0.02
N/C=C/NN  0.36 ± 0.02
NC1CN1N  0.79 ± 0.02

C=NC(=C)P  0.00
P=C1CNC1  0.46 ± 0.02
PC12CN1C2  1.01 ± 0.02
C=NCC#[PH2]  2.46 ± 0.02

N#CC(=O)OCF  0.00
N=C1C(=O)OC1F  0.42 ± 0.02
[O-]C1=C=[NH+]C(F)O1  1.15 ± 0.02
O=C=C=NOCF  3.26 ± 0.02

CC1(C#N)CC(=O)CO1  0.00
COC1(C#N)CC(=O)C1  0.99 ± 0.03
COC(C)(C#N)C=C=O  1.03 ± 0.03
N#C[C@]12C[C@](O)(CO1)C2  1.17 ± 0.03
O=C1CC2([C]NCO2)C1  2.25 ± 0.03
C=[O+][C-](C#N)CC(C)=O  2.55 ± 0.03

CC1=C(CO)CC=C1  0.00
C=C1COC(=C)C1C  0.41 ± 0.01
C#CC(C)C(=C)CO  1.61 ± 0.01